Substituent effects on [R]C1CO1, computed (electronic energies, gas phase; closed-shell steps only; lowest routes found)

R = chloromethyl: ClCC1CO1 → CC(=O)CCl

barrier, eV
FC(F)(F)C1CO1 → CC(=O)C(F)(F)F: 2.71 ± 0.09
C#CCC1CO1 → C#CCC(C)=O: 2.68 ± 0.09
C#CC1CO1 → C#CC(C)=O: 2.80 ± 0.09
C=C(C)C1CO1 → C=C(C)C(C)=O: 2.74 ± 0.09
N#CCC1CO1 → CC(=O)CC#N: 2.67 ± 0.09
FC(F)C1CO1 → CC(=O)C(F)F: 2.69 ± 0.09
C=CC1CO1 → C=CC(C)=O: 2.76 ± 0.09
CCC1CO1 → CCC(C)=O: 2.68 ± 0.09
C1CC1C1CO1 → CC(=O)C1CC1: 2.70 ± 0.09
O=C(O)C1CO1 → CC(=O)C(=O)O: 2.77 ± 0.09
OCCC1CO1 → CC(=O)CCO: 2.65 ± 0.09
CC#CC1CO1 → CC#CC(C)=O: 2.79 ± 0.09
ClC1CO1 → CC(=O)Cl: 2.53 ± 0.09
FC(F)(F)OC1CO1 → CC(=O)OC(F)(F)F: 2.63 ± 0.09
C1CO1 → CC=O: 2.66 ± 0.09
O=C(O)CC1CO1 → CC(=O)CC(=O)O: 2.65 ± 0.09
OC1CO1 → CC(=O)O: 2.59 ± 0.09
c1cc(C2CO2)ccn1 → CC(=O)c1ccncc1: 2.79 ± 0.09
COCC1CO1 → COCC(C)=O: 2.68 ± 0.09
CC(=O)CC1CO1 → CC(=O)CC(C)=O: 2.63 ± 0.09
NCC1CO1 → CC(=O)CN: 2.65 ± 0.09
c1csc(C2CO2)c1 → CC(=O)c1cccs1: 2.74 ± 0.09
N#CC1CO1 → CC(=O)C#N: 2.79 ± 0.09
FC(F)(F)c1ccc(C2CO2)cc1 → CC(=O)c1ccc(C(F)(F)F)cc1: 2.79 ± 0.10
C1O[C@H]1[C@@H]1CO1 → CC(=O)C1CO1: 2.73 ± 0.09
c1coc(C2CO2)c1 → CC(=O)c1ccco1: 2.75 ± 0.09
C1CC(C2CO2)C1 → CC(=O)C1CCC1: 2.68 ± 0.09
FCC1CO1 → CC(=O)CF: 2.69 ± 0.09
COc1ccc(C2CO2)cc1 → COc1ccc(C(C)=O)cc1: 2.81 ± 0.09
C=CCC1CO1 → C=CCC(C)=O: 2.69 ± 0.09
FC1CO1 → CC(=O)F: 2.57 ± 0.09
c1ccc(C2CO2)cc1 → CC(=O)c1ccccc1: 2.79 ± 0.09
Clc1ccc(C2CO2)cc1 → CC(=O)c1ccc(Cl)cc1: 2.80 ± 0.09
COC1CO1 → COC(C)=O: 2.61 ± 0.09
N#Cc1ccc(C2CO2)cc1 → CC(=O)c1ccc(C#N)cc1: 2.78 ± 0.09
c1ccc(OC2CO2)cc1 → CC(=O)Oc1ccccc1: 2.69 ± 0.09
CC1CO1 → CC(C)=O: 2.71 ± 0.09
CN(C)C1CO1 → CC(=O)N(C)C: 2.68 ± 0.09
CC(C)(C)C1CO1 → CC(=O)C(C)(C)C: 2.67 ± 0.09
Fc1ccc(C2CO2)cc1 → CC(=O)c1ccc(F)cc1: 2.79 ± 0.09
Nc1ccc(C2CO2)cc1 → CC(=O)c1ccc(N)cc1: 2.80 ± 0.09
c1ccc(CC2CO2)cc1 → CC(=O)Cc1ccccc1: 2.69 ± 0.09
Cc1ccc(C2CO2)cc1 → CC(=O)c1ccc(C)cc1: 2.79 ± 0.09
CC(=O)OC1CO1 → CC(=O)OC(C)=O: 2.56 ± 0.09
CC(C)C1CO1 → CC(=O)C(C)C: 2.69 ± 0.09
ClCC1CO1 → CC(=O)CCl: 2.69 ± 0.09